Lowest calculated barriers found (electronic energies, gas phase; products apart; closed-shell steps only; machine-learned potential)

reaction, reaction energy, barrier (kJ/mol)
CC(C)=CCCN>>C=CC(C)C.C=N,105 ± 2,227 ± 2
CC(C)=CCCN>>CC(C)(N)C1CC1,22 ± 2,353 ± 9
C/C=C(\ON(C)C)SC(=O)O>>CCC(=S)ON(C)C.O=C=O,-76 ± 3,98 ± 3
C/C=C(\ON(C)C)SC(=O)O>>C=NC.CCC(=O)SC(=O)O,-117 ± 3,115 ± 3
C/C=C(\ON(C)C)SC(=O)O>>CC(C(=O)SC(=O)O)N(C)C,-180 ± 3,127 ± 9
C/C=C(\ON(C)C)SC(=O)O>>C/C=C(/S)ON(C)C.O=C=O,-24 ± 3,175 ± 3
C=C1CN=C(C)N=C1N>>CC1=NC(=N)C2(C)CN12,63 ± 3,282 ± 3
C=C1CN=C(C)N=C1N>>C=CC/N=C(/C)N=C=N,114 ± 3,364 ± 3
C=C1CCC(Cl)PC1>>C=C1CCC=PC1.Cl,72 ± 2,210 ± 2
C=C1CCC(Cl)PC1>>C=C1CC=CPC1.Cl,75 ± 2,244 ± 2
C=C1CCC(Cl)PC1>>C=C(C)CCC(=P)Cl,92 ± 2,251 ± 2
C=C1CCC(Cl)PC1>>C[C@@]12CC[C@H](Cl)P1C2,-12 ± 2,265 ± 9
C=C1CCC(Cl)PC1>>C=C(CC)C/P=C/Cl,96 ± 2,430 ± 2
CN1CSC(Br)(N=S)O1>>CN(C=S)O/C(Br)=N\S,-71 ± 9,107 ± 9
CN1CSC(Br)(N=S)O1>>[S-][NH+]1CN2CSC1(Br)O2,-27 ± 9,131 ± 9
CN1CSC(Br)(N=S)O1>>CN1CSSN=C(Br)O1,-122 ± 9,137 ± 9
CC(F)(S)C1(C)CC1>>CC(=S)C1(C)CC1.F,42 ± 2,176 ± 2
CC(F)(S)C1(C)CC1>>C=C(F)C1(C)CC1.S,96 ± 2,273 ± 2
CC(F)(S)C1(C)CC1>>C[C@]1(F)CC[C@@]1(C)S,-20 ± 2,299 ± 2
CC(F)(S)C1(C)CC1>>C/C(S)=C(\C)CCF,-14 ± 2,300 ± 2
CC(F)(S)C1(C)CC1>>CC(F)=S.CC1CC1,84 ± 2,330 ± 2
CC(F)(S)C1(C)CC1>>C=C(CC)C(C)(F)S,-10 ± 2,339 ± 9
CC(F)(S)C1(C)CC1>>C.CC1(C(F)=S)CC1,58 ± 2,382 ± 9